Lowest calculated barriers found (gas phase, no zero-point energy; reactants and products apart; closed-shell steps only)

Reactant: CC(=C=NC1NN1)CO
Product: CC(C#N)(CO)NC=N
Barrier: 40 ± 1 kcal/mol
Reaction energy: -67 ± 1 kcal/mol

Reactant: CC(=C=NC1NN1)CO
Product: CC(=C=N/C=[NH+]/[NH-])CO
Barrier: 42 ± 1 kcal/mol
Reaction energy: 5 ± 1 kcal/mol

Reactant: CC(=C=NC1NN1)CO
Product: C=O.CC#CNC1NN1
Barrier: 46 ± 1 kcal/mol
Reaction energy: 32 ± 1 kcal/mol

Reactant: CC(=C=NC1NN1)CO
Product: CC1CO/C1=N\C1NN1
Barrier: 64 ± 1 kcal/mol
Reaction energy: -13 ± 1 kcal/mol

Reactant: CC(=C=NC1NN1)CO
Product: C=O.CC=C=NC1NN1
Barrier: 73 ± 1 kcal/mol
Reaction energy: 21 ± 1 kcal/mol

Reactant: CC(=C=NC1NN1)CO
Product: CC1=C(NC2NN2)OC1
Barrier: 74 ± 1 kcal/mol
Reaction energy: 5 ± 1 kcal/mol

Reactant: CCC[BH-](CC)[N+]1(C)CC1=N
Product: CCCB(CC)N(C)CC=N
Barrier: 25 ± 1 kcal/mol
Reaction energy: -56 ± 1 kcal/mol

Reactant: CCC[BH-](CC)[N+]1(C)CC1=N
Product: CCCB(CC)N(C)C(C)=N
Barrier: 33 ± 2 kcal/mol
Reaction energy: -64 ± 1 kcal/mol

Reactant: C=C1CSCC1=C=O
Product: C=C1CSC(=O)C1=C
Barrier: 56 ± 1 kcal/mol
Reaction energy: -15 ± 1 kcal/mol

Reactant: C=C1CSCC1=C=O
Product: C=C(C)C(=C=O)C=S
Barrier: 80 ± 1 kcal/mol
Reaction energy: 6 ± 1 kcal/mol

Reactant: C=C1CSCC1=C=O
Product: C#CCSCC#CO
Barrier: 83 ± 1 kcal/mol
Reaction energy: 65 ± 1 kcal/mol

Reactant: CCC1[SH+][BH-]1C.O=C=C=CNO
Product: C[BH-]1[SH+]C1CC/C(C=O)=C/NO
Barrier: 78 ± 1 kcal/mol
Reaction energy: -33 ± 1 kcal/mol